Calculated reactions, lowest barriers found (electronic energies, gas phase; relative to separate molecules; ±4 kJ/mol)

product, barrier, reaction energy (kJ/mol)

C=[N+](C)[O-].Cl[SiH2]Cl
CN(C)O[SiH](Cl)Cl	21	-234  (addition)


C=C(Cl)C(=N)O.CC=C=C(C)Br
C/C(Br)=C1/NC(O)=C(Cl)CC1C	132	-199  ([4+2] cycloaddition)
C=C(Cl)C(=N)OC(C)/C=C(\C)Br	217	-117  (addition)
C=C(Cl)C(=N)O/C(CC)=C(/C)Br	244	-106  (addition)